Loss of acetaldehyde, calculated barrier and reaction energy (electronic energies, gas phase; products apart; closed-shell steps only; machine-learned potential, ±0.6 kcal/mol)

barrier, reaction energy in kcal/mol
C[BH2-][O+](CC)C(C)=O → CBOCC.CC=O: 17.5, -19.2
C=C[C@H](N=N)[C@@H](C)O → C=C/C=N/N.CC=O: 27.1, 4.6
C/C=C(/CC)COCC → C=C(CC)CC.CC=O: 48.1, 3.3
CCOC/C(Br)=C1\NCS1 → C=C(Br)C1NCS1.CC=O: 50.7, 10.1
COC(C)OC#N → CC=O.COC#N: 64.8, 13.8
COC(C)OC#N → CC=O.CN=C=O: 66.9, -12.8
O=CCC(O)(S)CO → CC=O.OCC(O)=S: 78.3, 12.8
C/C=C(\O)CC(C)OC → C=C(O)C(C)C.CC=O: 83.2, 6.1
C[SiH2]C(C)C(C)=O → C=C[SiH2]C.CC=O: 83.8, 32.5
CC(O)C(=O)C(C)(C)Cl → CC(C)(Cl)C=O.CC=O: 95.2, 18.4